Calculated reaction path (electronic energies, gas phase; machine-learned potential, ±3 kJ/mol)

NC1=NC2=CC(=O)C1(C=O)C2 → NC1=C(C=O)CC(C=C=O)=N1 (ring opening)

Reactant (Å):
N -1.316 -0.735 -1.742
C -0.944 -0.495 -0.472
N -1.594 -0.867 0.595
C -0.611 -0.437 1.553
C 0.524 -1.197 1.752
C 1.373 -0.686 0.630
O 2.417 -1.096 0.192
C 0.382 0.276 -0.142
C 1.033 1.119 -1.195
O 0.656 1.199 -2.342
C -0.182 0.951 1.148
H -2.234 -1.113 -1.892
H -0.886 -0.176 -2.459
H 0.514 -2.265 1.916
H 1.914 1.686 -0.853
H -1.005 1.627 0.933
H 0.570 1.402 1.789

Transition state (Å), 45 kJ/mol above it:
N -0.722 1.860 -1.237
C 0.079 0.872 -0.828
N 1.410 0.906 -0.935
C 1.670 -0.224 -0.200
C 1.958 -0.194 1.162
C 0.670 -0.402 1.748
O 0.083 -0.383 2.760
C -0.417 -0.342 -0.133
C -1.825 -0.648 -0.012
O -2.709 0.194 -0.099
C 0.697 -1.315 -0.527
H -1.694 1.800 -0.981
H -0.318 2.712 -1.579
H 2.506 0.619 1.618
H -2.077 -1.692 0.235
H 0.682 -1.559 -1.590
H 0.810 -2.206 0.080

Product (Å), at -273 kJ/mol:
N -0.797 2.004 -1.537
C -0.332 1.020 -0.770
N 0.892 1.193 -0.102
C 1.092 0.093 0.558
C 2.269 -0.085 1.369
C 2.468 -1.204 2.049
O 2.639 -2.182 2.638
C -0.917 -0.204 -0.533
C -2.163 -0.591 -1.095
O -2.823 0.130 -1.850
C 0.005 -0.940 0.392
H -1.688 1.850 -1.986
H -0.290 2.865 -1.605
H 3.012 0.693 1.447
H -2.543 -1.592 -0.831
H 0.417 -1.862 -0.026
H -0.435 -1.188 1.362

Bond lengths, start to saddle to product (Å; atoms in order): C6-C8 1.58, 2.17, 4.37


B[C@@H]1N[C@H]1C=C=S → [BH2-]=CN/C=C/C#[S+] (ring opening)

Reactant (Å):
B -0.201 -2.037 -0.803
C 0.416 -1.073 0.200
N -0.349 -0.593 1.384
C -0.338 0.262 0.226
C 0.441 1.512 0.330
C 0.181 2.572 -0.401
S -0.139 3.819 -1.273
H -1.387 -2.186 -0.774
H 0.454 -2.592 -1.626
H 1.483 -0.972 0.337
H -1.231 -1.091 1.427
H -1.240 0.323 -0.370
H 1.254 1.552 1.045

Transition state (Å), 111 kJ/mol above it:
B 0.333 -1.563 -1.033
C 0.823 -1.239 0.333
N -0.137 -0.762 1.318
C -0.648 0.242 0.558
C 0.078 1.457 0.352
C -0.434 2.482 -0.321
S -1.030 3.662 -1.125
H -0.851 -1.647 -1.210
H 1.089 -1.808 -1.924
H 1.853 -1.207 0.672
H -0.792 -1.430 1.690
H -1.690 0.226 0.254
H 1.080 1.550 0.750

Product (Å), at -8 kJ/mol:
B 1.402 -1.195 -0.892
C 0.897 -1.337 0.493
N -0.201 -0.739 1.082
C -0.902 0.344 0.793
C -0.555 1.248 -0.248
C -1.359 2.228 -0.644
S -2.294 3.360 -1.128
H 0.861 -0.542 -1.733
H 2.375 -1.819 -1.185
H 1.326 -2.057 1.177
H -0.519 -1.197 1.924
H -1.758 0.535 1.420
H 0.401 1.135 -0.747

Changing bonds at start, saddle and product (Å; atoms numbered as listed): C2-C4 1.53, 2.10, 2.48